Calculated start, saddle point and product (gas phase, no zero-point energy; from a machine-learned potential, ±1.4 kcal/mol)

C[C@@H](F)N1N[SiH2][C@@H]1ON=S → CC(F)N(C=O)N[SiH2]N=S

Start (Å)
C 2.1 0.7 -1.4
C 0.7 0.5 -1.3
F 0.2 -0.3 -2.2
N 0.2 0.0 0.0
N 0.5 1.0 1.1
Si -0.9 0.4 2.0
C -1.2 -0.2 0.2
O -1.6 -1.5 -0.2
N -1.5 -2.4 0.9
S -1.9 -3.9 0.5
H 2.4 1.1 -2.3
H 2.5 1.3 -0.6
H 2.6 -0.3 -1.2
H 0.1 1.5 -1.4
H 0.2 1.9 0.7
H -0.5 -0.6 3.0
H -1.8 1.3 2.6
H -1.8 0.4 -0.4

Saddle point (Å), 20.1 kcal/mol above the start
C 2.1 0.6 -1.4
C 0.6 0.7 -1.3
F 0.1 0.1 -2.5
N 0.1 -0.0 -0.2
N 0.5 0.6 1.1
Si -1.0 -0.1 1.9
C -1.4 -0.1 -0.2
O -1.9 -1.4 -0.2
N -1.5 -1.8 1.1
S -1.1 -3.3 1.4
H 2.5 1.1 -2.2
H 2.6 1.1 -0.5
H 2.4 -0.5 -1.4
H 0.3 1.7 -1.4
H 0.4 1.6 1.0
H -0.4 -0.7 3.1
H -2.1 0.8 2.3
H -1.9 0.5 -0.9

Product (Å), -64.3 kcal/mol from the start
C 2.1 0.8 -0.7
C 0.7 1.0 -1.3
F 0.7 0.6 -2.6
N -0.3 0.2 -0.6
N -0.6 0.6 0.7
Si -0.3 -0.6 1.9
C -1.4 -0.3 -1.3
O -2.5 -0.5 -0.8
N -1.0 -2.1 1.5
S -2.1 -2.8 2.4
H 2.8 1.4 -1.2
H 2.0 1.1 0.4
H 2.3 -0.3 -0.7
H 0.4 2.1 -1.3
H -1.5 1.1 0.7
H 1.1 -0.8 2.0
H -0.9 -0.0 3.2
H -1.2 -0.5 -2.4

Changing bonds at start, saddle and product (Å; atoms numbered as listed): Si6–C7 1.90, 2.11, 3.43; O8–N9 1.37, 1.40, 3.10; Si6–N9 3.01, 1.94, 1.76